Isomers by computed energy, kcal/mol (gas phase, electronic energies; best shapes found)

CCC1=CC(CC)OC1 < CC/C=C/C1(CC)CO1 < CC/C=C\C1(CC)CO1 < CCC=C=C(CC)CO
0, 20 ± 1, 22 ± 1, 23 ± 1

C=C1CCCC(=S)N1 < CC1=NC(=S)CCC1 < CC1=CCCC(S)=N1 < C=C1CCCC(S)=N1 < CC1=NC(S)=CCC1 < CC1(N=C=S)CCC1
0, 9 ± 1, 10 ± 1, 11 ± 1, 13 ± 1, 17 ± 1

C=N/C(C=O)=C\O < CN=C(C=O)C=O < C=[NH+]/C(C=O)=C/[O-] < C=NC1(C=O)CO1 < CN1[C@@H]2O[C@@]21C=O
0, 7 ± 1, 10 ± 1, 25 ± 1, 71 ± 1

CB(NN)O/C(C)=C(/C)F < C=C(F)C(C)OB(C)NN < CB(NN)O[C@@]1(C)C[C@H]1F
0, 4 ± 1, 15 ± 1

C[C@@H]1O[C@H](N)C1=N < C[C@H](O)C1=N[C@H]1N < C[C@@H]1O[C@@]12N[C@H]2N
0, 14 ± 1, 28 ± 1

CC1=CC(=N)C(Cl)C1 < C=C1C=C(N)C(Cl)C1 ≈ CC1=CC(N)=C(Cl)C1 < NC1=CCC(CCl)=C1 < C=C1CC(=N)C(Cl)C1 < C=C=C/C(N)=C(\C)Cl < N/C(C=C1CC1)=C\Cl
0, 2 ± 1, 2 ± 1, 5 ± 1, 9 ± 1, 33 ± 1, 39 ± 1

C=C1N=C(O)C1(F)CC < C#C/N=C(/O)C(F)CC < C=C=N/C(O)=C(\F)CC
0, 11 ± 1, 13 ± 1

C=C(N)C1=NC1 < C/C(N)=C1C=N\1 < C=C([NH-])C#[N+]C < C=C(N)C1=CN1 < C=C([NH-])C1=[NH+]C1
0, 17 ± 1, 31 ± 1, 34 ± 1, 56 ± 2

BOC(C)CC(=O)O < BOCCCC(=O)O < [BH3-][O+]1CC1CC(=O)O
0, 3 ± 1, 64 ± 1

CC/C(C)=C/C(C)=N/N < C/C(CC1(C)CC1)=N\N < C/C(=C/C1(C)CC1)NN
0, 8 ± 1, 18 ± 1